Computed reactions, easiest found (gas phase, electronic energies; reactants and products apart; closed-shell steps only)

reaction, reaction energy, barrier (kcal/mol)
O=C1COC(=O)C1Cl>>O=C=C(Cl)C(=O)CO,22.4 ± 0.6,67.6 ± 0.6
O=C1COC(=O)C1Cl>>O=C1OCC(O)=C1Cl,-3.8 ± 0.6,73.2 ± 0.6
O=C1COC(=O)C1Cl>>O=C1COC(O)=C1Cl,4.9 ± 0.6,73.7 ± 0.6
O=C1COC(=O)C1Cl>>O=C1OC=C(O)C1Cl,9.0 ± 0.6,78.6 ± 0.6
O=C1COC(=O)C1Cl>>O=CC(=O)C(Cl)C=O,21.3 ± 0.6,83.4 ± 0.6
CC(C=O)C(F)(F)Br>>CC=C(F)F.O=CBr,22.4 ± 0.6,54.3 ± 0.6
CC(C=O)C(F)(F)Br>>Br.CC(C=O)=C(F)F,18.0 ± 0.6,54.4 ± 0.6
CC(C=O)C(F)(F)Br>>C/C=C(\F)Br.O=CF,18.0 ± 0.6,66.2 ± 0.6
CC(C=O)C(F)(F)Br>>C/C(C=O)=C(\F)Br.F,17.0 ± 0.6,68.5 ± 0.6
CC(C=O)C(F)(F)Br>>C/C(=C/O)C(F)(F)Br,5.9 ± 0.6,69.7 ± 0.6
CC(C=O)C(F)(F)Br>>CC(Br)C(F)(F)C=O,1.4 ± 0.6,75.6 ± 0.6
CC(C=O)C(F)(F)Br>>CC(F)(F)C(Br)C=O,-2.6 ± 0.6,77.3 ± 0.6
C[Si](C)(C)C=O.[CH2-][S+](C)C>>[CH2-][S+](C)CC(O)[Si](C)(C)C,-20.9 ± 0.7,70.1 ± 0.8
CO/C(C)=C(C)/C=C\O>>COC(C)/C(C)=C\C=O,-4.8 ± 0.4,26.7 ± 0.4
CO/C(C)=C(C)/C=C\O>>CO[C@]1(C)C(C)=C[C@@H]1O,8.1 ± 0.4,51.9 ± 0.4
CO/C(C)=C(C)/C=C\O>>C.COC(C)=C=CC=O,26.4 ± 0.4,77.8 ± 0.4
CO/C(C)=C(C)/C=C\O>>C=C=C(C)/C=C\O.CO,29.1 ± 0.4,80.0 ± 0.4